Calculated reactions, lowest barriers found (electronic energies, gas phase; reactants and products apart; from a machine-learned potential, ±0.6 kcal/mol)

Reactions of C=C(Br)N(CC)CC

| product | reaction energy (kcal/mol) | barrier (kcal/mol) |
|---|---|---|
| Br.C#CN(CC)CC | +37 | 36 |
| C=C.CC/N=C(\C)Br | +17 | 56 |
| [CH-]=C(Br)[NH+](CC)CC | +55 | 66 |

---

Reactions of CN1[C]C=CC1.NC1=C(Cl)OC1

| product | reaction energy (kcal/mol) | barrier (kcal/mol) |
|---|---|---|
| CN1CC=C[C@H]1[C@]1(Cl)OCC1=N | -58 | 9 |
| CN1CC=CC1NC1=C(Cl)OC1 | -42 | 10 |

---

Reactions of C=C(N)N(C)C(C)=C=NC

| product | reaction energy (kcal/mol) | barrier (kcal/mol) |
|---|---|---|
| C=C([NH-])/[N+](C)=C(C)\C=N\C | +16 | 39 |
| CNC1=C(C)N(C)C(=N)C1 | -36 | 48 |

---

Reactions of C=C(C)C.COC=C=C=O

| product | reaction energy (kcal/mol) | barrier (kcal/mol) |
|---|---|---|
| C=C(C)CC(C=C=O)OC | -24 | 31 |
| C=C(C)CC(O)=C=COC | -7 | 39 |
| COC#CC(=O)C(C)(C)C | -10 | 42 |